[1,2] shift of a group, calculated barrier and reaction energy (gas phase, no zero-point energy; closed-shell steps only)

(barrier, reaction energy; kcal/mol)
C=C1CC([O-])=C=[S+]1 | C=C1CC(=C=O)S1 | 32.9 ± 0.5 | -18.4 ± 0.5
BrCC1CSO1 | O=S1CC1CBr | 43.2 ± 2.1 | -4.5 ± 0.4
CC/C(=C\PNO)OC | CC/C(=C\[PH](=N)O)OC | 44.9 ± 2.1 | -57.7 ± 0.6
CCC(Cl)C#COC | CC/C=C(/Cl)[C]OC | 50.5 ± 0.6 | 24.9 ± 0.6
CC1CNSNO1 | CC1CN[NH+]([S-])O1 | 58.2 ± 2.1 | 27.3 ± 0.5
CC(CO)(CS)SN | CC(CO)(CS)[NH2+][S-] | 64.0 ± 2.1 | 12.0 ± 0.6
[NH2+]=C(Cc1ccc([N+](=O)[O-])cc1)O[B-](F)(F)F | [NH2+]=C(Cc1ccc(ON=O)cc1)O[B-](F)(F)F | 64.4 ± 1.2 | 0.9 ± 1.2
C=C[C@]1(C)CN[C@H]1P | C=CC1(C)C=[PH2]NC1 | 64.7 ± 0.6 | 7.8 ± 0.6
CN(CF)C1CSCO1 | [CH2-][S+]1CC(N(C)CF)O1 | 84.8 ± 2.1 | 46.9 ± 0.6